Computed reactions, easiest found (gas phase, electronic energies; products apart; closed-shell steps only; machine-learned potential, ±3 kJ/mol)

CC(O)=C=C(C(C)C)C(C)N
- C=CN.CC(C)C#CC(C)O: Ea = 265 kJ/mol   ΔE = +105 kJ/mol
- CC(C)C1=C[C@](C)(O)N[C@H]1C: Ea = 308 kJ/mol   ΔE = -121 kJ/mol
- C.CC(C)C(=C=C=O)C(C)N: Ea = 395 kJ/mol   ΔE = +48 kJ/mol  (loss of methane)
- C.CC(C)=C(C#CO)C(C)N: Ea = 415 kJ/mol   ΔE = +123 kJ/mol  (loss of methane)